Calculated reaction path (electronic energies, gas phase; ±0.6 kcal/mol)

CO/C=C/C(N)(N)ON → CO/C=C/C(=N)N.NO

Reactant (Å):
C 1.96 -1.63 -2.77
O 0.67 -1.50 -2.20
C 0.64 -0.76 -1.07
C -0.50 -0.49 -0.43
C -0.53 0.29 0.84
N -0.55 -0.57 1.99
N 0.61 1.17 0.96
O -1.77 1.05 0.70
N -1.99 1.80 1.90
H 2.64 -2.15 -2.09
H 2.38 -0.65 -3.02
H 1.85 -2.21 -3.68
H 1.59 -0.39 -0.70
H -1.44 -0.87 -0.81
H -1.19 -1.33 1.83
H -0.88 -0.03 2.79
H 0.51 1.94 0.31
H 0.66 1.54 1.90
H -2.00 2.77 1.60
H -2.95 1.58 2.15

Transition state (Å), 40.2 kcal/mol above it:
C 2.05 -1.17 -3.02
O 0.82 -1.17 -2.32
C 0.87 -0.59 -1.10
C -0.13 -0.73 -0.22
C -0.11 -0.11 1.09
N -0.75 -0.73 2.09
N 0.66 0.96 1.32
O -2.39 0.49 0.76
N -2.35 1.54 1.74
H 2.79 -1.78 -2.50
H 2.43 -0.15 -3.13
H 1.85 -1.59 -3.99
H 1.76 -0.02 -0.89
H -0.98 -1.37 -0.44
H -1.76 -0.60 1.68
H -0.70 -0.20 2.95
H 0.95 1.49 0.52
H 0.38 1.51 2.12
H -2.54 2.39 1.22
H -3.18 1.42 2.31

Product (Å), at +0.2 kcal/mol:
C 2.55 -1.27 -3.04
O 1.29 -1.10 -2.42
C 1.33 -0.48 -1.22
C 0.22 -0.23 -0.53
C 0.21 0.41 0.79
N -0.85 0.32 1.50
N 1.39 1.03 1.19
O -3.58 -0.31 1.48
N -3.89 0.70 2.45
H 3.23 -1.82 -2.39
H 2.99 -0.30 -3.29
H 2.38 -1.83 -3.95
H 2.32 -0.24 -0.85
H -0.74 -0.53 -0.92
H -2.62 -0.20 1.38
H -0.76 0.81 2.39
H 1.90 1.50 0.46
H 1.30 1.59 2.02
H -4.56 1.30 1.99
H -4.42 0.20 3.16

Bond lengths, start to saddle to product (Å; atoms in order): C5-O8 1.47, 2.38, 3.92; N6-H15 1.01, 1.10, 1.85; O8-H15 2.70, 1.56, 0.98


COC(C)(O)/N=N\S → COC(C)=O.N#N.S

Reactant (Å):
C -1.47 0.08 -1.89
O -1.30 -0.65 -0.68
C -0.31 -0.19 0.14
C -0.31 -1.03 1.39
O -0.46 1.17 0.33
N 1.03 -0.43 -0.60
N 2.11 -0.07 -0.26
S 2.34 0.95 1.47
H -1.84 1.08 -1.69
H -2.19 -0.48 -2.48
H -0.52 0.14 -2.44
H 0.52 -0.76 2.05
H -1.25 -0.85 1.91
H -0.24 -2.08 1.13
H 0.31 1.51 0.82
H 3.42 1.49 0.91

Transition state (Å), 1.4 kcal/mol above it:
C -1.57 -0.83 0.70
O -0.21 -0.96 0.30
C 0.26 -0.06 -0.59
C -0.55 0.23 -1.82
O 1.55 -0.27 -0.85
N 0.22 1.45 0.27
N 0.83 1.63 1.24
S 1.96 -0.10 2.10
H -2.24 -1.10 -0.12
H -1.78 0.18 1.03
H -1.70 -1.52 1.52
H -0.03 0.98 -2.41
H -1.53 0.61 -1.55
H -0.65 -0.68 -2.40
H 2.01 -0.40 0.02
H 2.84 0.84 2.47

Product (Å), at -64.7 kcal/mol:
C -1.58 -1.07 0.31
O -0.17 -0.98 0.14
C 0.34 -0.28 -0.90
C -0.61 0.25 -1.93
O 1.53 -0.14 -0.95
N -0.22 2.23 0.97
N 0.44 2.88 1.55
S 2.30 -0.49 2.47
H -2.05 -1.56 -0.54
H -2.02 -0.08 0.45
H -1.73 -1.66 1.20
H -0.03 0.77 -2.68
H -1.32 0.94 -1.48
H -1.17 -0.56 -2.39
H 2.27 -0.42 1.13
H 3.45 0.17 2.56

Changing bonds at start, saddle and product (Å; atoms numbered as listed): C3-N6 1.55, 1.74, 3.18; O5-H15 0.97, 0.99, 2.23; N7-S8 2.01, 2.23, 3.96; S8-H15 2.20, 2.11, 1.34